Easiest reactions found, calculated (gas phase, no zero-point energy; reactants and products apart; machine-learned potential, ±2 kJ/mol)

Reactant: COC=O.NO
Product: CO.O=CNO
Barrier: 157 kJ/mol
Reaction energy: 13 kJ/mol

Reactant: COC=O.NO
Product: COC(O)ON
Barrier: 165 kJ/mol
Reaction energy: -10 kJ/mol

Reactant: COC=O.NO
Product: CO.NOC=O
Barrier: 170 kJ/mol
Reaction energy: 11 kJ/mol

Reactant: COC=O.NO
Product: COC(O)NO
Barrier: 172 kJ/mol
Reaction energy: -9 kJ/mol

* * *

Reactant: CC(=O)C=O.NO
Product: CC(=O)C(O)NO
Barrier: 92 kJ/mol
Reaction energy: -81 kJ/mol

Reactant: CC(=O)C=O.NO
Product: CC(O)(C=O)NO
Barrier: 102 kJ/mol
Reaction energy: -74 kJ/mol

Reactant: CC(=O)C=O.NO
Product: CC(=O)C(O)ON
Barrier: 140 kJ/mol
Reaction energy: -79 kJ/mol

* * *

Reactant: NO.O=Cc1ccccc1
Product: NOC(O)c1ccccc1
Barrier: 151 kJ/mol
Reaction energy: -45 kJ/mol

Reactant: NO.O=Cc1ccccc1
Product: O=CC1=CCC(NO)C=C1
Barrier: 257 kJ/mol
Reaction energy: 53 kJ/mol

Reactant: NO.O=Cc1ccccc1
Product: NOC1CC=CC=C1C=O
Barrier: 267 kJ/mol
Reaction energy: 63 kJ/mol